Computed reactions, easiest found (electronic energies, gas phase; reactants and products apart; closed-shell steps only; machine-learned potential)

reaction, barrier, reaction energy (kcal/mol)
O=C[C@]12CCC[C@H]1N2 >> O=CNC1=CCCC1  62 ± 2  -22 ± 1
O=C[C@]12CCC[C@H]1N2 >> O=[C-][C@]12CCC[C@H]1[NH2+]2  69 ± 1  +66 ± 1
O=C[C@]12CCC[C@H]1N2 >> O[C@@H]1N2[C@@H]3CCC[C@]312  74 ± 1  +26 ± 1
C=NC1C=NC1 >> C=N/C=C/N=C  28 ± 1  -10 ± 1
C=NC1C=NC1 >> C=N/C=C\N=C  40 ± 1  -7 ± 1
C=NC1C=NC1 >> C#N.C1=CNC1  52 ± 1  +10 ± 1
C=NC1C=NC1 >> CN1[C@H]2C=N[C@H]21  65 ± 1  +27 ± 1
C=NC1C=NC1 >> C1=N[C@H]2CN[C@@H]12  70 ± 1  +8 ± 1
CC(F)(N=O)OC(=S)OC=N >> C#N.CC(F)(N=O)OC(=O)S  16 ± 1  -9 ± 1
CC(F)(N=O)OC(=S)OC=N >> C/C(F)=N/OSC(=O)OC=N  32 ± 1  -17 ± 1
CC(F)(N=O)OC(=S)OC=N >> CC(F)(N=O)OC=N.O=C=S  42 ± 1  -23 ± 1
CC(F)(N=O)OC(=S)OC=N >> C#N.CC(F)(N=O)OC(O)=S  51 ± 1  -2 ± 1
CC(F)(N=O)OC(=S)OC=N >> C=C(N=O)OC(=S)OC=N.F  68 ± 1  +19 ± 1
CN[C@]12C[C@H]1O2 >> C=C(C=O)NC  7 ± 1  -62 ± 1
CN[C@]12C[C@H]1O2 >> C=CC(=O)NC  18 ± 1  -75 ± 1
CN[C@]12C[C@H]1O2 >> CN[C]CC=O  21 ± 1  -24 ± 1
C=C1[C@H](C)C[C@]1(N)CC >> C=C.CC1=C(N)CC1C  62 ± 1  +22 ± 1
C=C1[C@H](C)C[C@]1(N)CC >> C=C1C(CC)=CC1C.N  73 ± 1  +16 ± 1
C=C1[C@H](C)C[C@]1(N)CC >> C=C1/C(=C\C)CC1C.N  75 ± 1  +14 ± 1
C=C1[C@H](C)C[C@]1(N)CC >> CC[C@@]12C[C@@H](C)[C@]1(C)N2  77 ± 1  +6 ± 1
C=C1[C@H](C)C[C@]1(N)CC >> C=C(C)C(=C)[C-]([NH3+])CC  90 ± 1  +49 ± 1
CC1=CC1=S.CN1SN1Cl >> C/N=N/SSC1=C(C)C1Cl  3 ± 1  -66 ± 1
CC1=CC1=S.CN1SN1Cl >> C/N=N/Cl.CC1=CC1=S=S  4 ± 1  -24 ± 1